[R]C1C=CCC1 with water (addition): calculated barriers against R (gas phase, no zero-point energy; relative to separate molecules; closed-shell steps only; lowest routes found; machine-learned potential, ±0.02 eV)

R = dihydroxyboryl: O.OB(O)C1C=CCC1 → OB(O)[C@@H]1CC[C@@H](O)C1

barrier, eV
FC(F)(F)OC1C=CCC1.O → O[C@@H]1CC[C@@H](OC(F)(F)F)C1: 2.31
BrC1C=CCC1.O → O[C@@H]1CC[C@@H](Br)C1: 2.32
CC(=O)OC1C=CCC1.O → CC(=O)O[C@@H]1CC[C@@H](O)C1: 2.33
N#CC1C=CCC1.O → N#C[C@@H]1CC[C@@H](O)C1: 2.36
FC(F)(F)C1C=CCC1.O → O[C@@H]1CC[C@@H](C(F)(F)F)C1: 2.38
O.SC1C=CCC1 → O[C@@H]1CC[C@@H](S)C1: 2.42
CP(C)C1C=CCC1.O → CP(C)[C@@H]1CC[C@@H](O)C1: 2.48
O.OB(O)C1C=CCC1 → OB(O)[C@@H]1CC[C@@H](O)C1: 2.50
CC(=O)CC1C=CCC1.O → CC(=O)C[C@@H]1CC[C@@H](O)C1: 2.61